Computed activation energies (gas phase, electronic energies; closed-shell steps only)

reaction, barrier (kcal/mol)
C=C(C)CC(=O)/N=C/C=O>>C=C(C)CC(C=O)N=C=O,22.8 ± 0.7
C=NC(=O)CCc1ccccc1>>C1=C[C@@H]2OC3=NC[C@@H]2C(=C1)CC3,76.8 ± 0.9
C=CCCC(=O)/N=C/OC>>CO[C@@H]1C[C@@H]2CCC(=N1)O2,50.5 ± 0.7
C=CCCC(=O)/N=C/OC>>CO[C@@H]1N=C2CC[C@H]1CO2,66.3 ± 0.7
C=NC(=O)CS(C)(=O)=O>>C=S(C)(=O)OCN=C=O,48.3 ± 0.6
C=NC(=O)CS(C)(=O)=O>>C=N/C(O)=C/S(C)(=O)=O,55.7 ± 0.6
C=NC(=O)CS(C)(=O)=O>>C=N/C(O)=C\S(C)(=O)=O,62.4 ± 0.6
C=NC(=O)CS(C)(=O)=O>>C=[NH+]C(=O)C=S(C)(=O)[O-],62.6 ± 0.6
C=NC(=O)CS(C)(=O)=O>>C=NC(=O)OS(=C)(C)=O,63.6 ± 0.6
C=NC(=O)CS(C)(=O)=O>>C=NC(=O)CS(=C)(=O)O,65.0 ± 0.6
C=NC(=O)CS(C)(=O)=O>>C=NC1(O)CS(=C)(=O)O1,65.7 ± 0.7
C=NC(=O)CS(C)(=O)=O>>C=N.CS(=O)(=O)C=C=O,70.1 ± 0.7
O=C(C[SiH3])/N=C/C1CC1>>CCC=C=NC(=O)C[SiH3],61.1 ± 0.6
O=C(C[SiH3])/N=C/C1CC1>>O=C(C[SiH3])NC=C1CC1,74.5 ± 0.6
O=C(C[SiH3])/N=C/C1CC1>>C=[SiH2].O=C/N=C/C1CC1,75.5 ± 0.7
C#CC/C=N/C(=O)C[N+](=O)[O-]>>C#CCC1ON2CC(=O)N1O2,45.4 ± 0.8
C#CC/C=N/C(=O)C[N+](=O)[O-]>>C#CC/C=N/C(=O)/C=[N+](/[O-])O,58.7 ± 0.8
C#CC/C=N/C(=O)C[N+](=O)[O-]>>C#CC/C=N/C(=O)CON=O,67.3 ± 0.8
C/C=N/C(=O)CNC(C)=O>>C/C=[NH+]/C([O-])=C/NC(C)=O,57.6 ± 0.7
C/C=N/C(=O)CNC(C)=O>>CC/N=C([O-])\C=[NH+]\C(C)=O,58.2 ± 0.7
C/C=N/C(=O)CNC(C)=O>>C/C=N/C(O)=C\NC(C)=O,70.9 ± 0.7
C/C=N/C(=O)CNC(C)=O>>C=CNC(=O)CNC(C)=O,72.0 ± 0.7
CC(C)(C)/C=N/C(=O)CS(C)(=O)=O>>C=S(C)(=O)OC(N=C=O)C(C)(C)C,52.1 ± 0.9
CC(C)(C)/C=N/C(=O)CS(C)(=O)=O>>CC(C)(C)/C=N/C(=O)C=S(C)(=O)O,60.9 ± 0.9
CC(C)(C)/C=N/C(=O)CS(C)(=O)=O>>C=S(=O)(O)CC(=O)/N=C/C(C)(C)C,65.8 ± 0.9
C=CCC(=O)/N=C/C#CC>>C=CCC(C#CC)N=C=O,28.8 ± 0.7
C=CCC(=O)/N=C/C#CC>>C=C=C=CNC(=O)CC=C,59.1 ± 0.7
C=CCC(=O)/N=C/C#CC>>CC#CC1CC=CC(=O)N1,59.3 ± 0.7
C=CCC(=O)/N=C/C#CC>>CC#C/C=N/C1C=CCO1,72.1 ± 0.7
C#CCCC(=O)/N=C\C1CO1>>C#CCC/C(O)=N/C=C1\CO1,40.7 ± 0.8
C#CCCC(=O)/N=C\C1CO1>>C#CCCC(=O)/N=C\CC=O,55.0 ± 2.1
C#CCCC(=O)/N=C\C1CO1>>C1=COC(/N=C\C2CO2)=CC1,91.7 ± 0.8
CC/C=N/C(=O)CSC>>CSC/C(O)=N/C1CC1,47.9 ± 0.6
CC/C=N/C(=O)CSC>>C=C(O)/N=C/CC.C=S,50.4 ± 0.6
CC/C=N/C(=O)CSC>>[CH2-][S+]1CC(=O)N1CCC,56.0 ± 0.6
CC(=O)CCC(=O)/N=C\C#N>>C=C1CCC(=O)NC(C#N)O1,48.2 ± 0.8